Isomers by computed energy, kcal/mol (gas phase, electronic energies; best shapes found; from a machine-learned potential)

isomer,energy
CC(F)B=O,0.0
CC(=O)BF,8.5 ± 0.3
C=C(F)BO,11.1 ± 0.3
CBC(=O)F,31.6 ± 0.3
CC1(F)BO1,35.3 ± 0.3

isomer,energy
CC1=NCC(N2CC2)=C1,0.0
C=NC(=C)/C=C(/C)N=C,12.9 ± 0.6
CC1=CC2=NCCN1C2,30.4 ± 0.6
CC1C=C2CN1CC=N2,33.1 ± 0.6
C=C1C=C2CN1CCN2,37.4 ± 0.6

isomer,energy
C#C[C@H]1OC(=C)[C@@H](N)S1,0.0
N[C@@H]1C[C@@]12OC=C=CS2,26.6 ± 0.6
C#C[C@H]1O[C@@]2(C[C@H]2N)S1,29.0 ± 0.6
C#C/C=[O+]\[C@]1([S-])C[C@H]1N,64.8 ± 2.1

isomer,energy
CC1=C(Cl)C(C)CCC1,0.0
C/C=C\CC/C(C)=C/Cl,24.8 ± 0.6
C=C[C@H](C)[C@H](Cl)C(=C)C,25.5 ± 0.6
C[C@H]1C[C@@H]2C[C@@H](C)[C@@]21Cl,29.6 ± 0.6

isomer,energy
CCC(=N)C(C)(O)O,0.0
C/C=C(/N)C(C)(O)O,6.3 ± 0.6
CC[C@]1(N)O[C@@]1(C)O,12.5 ± 0.6

isomer,energy
N=C1SC[C@H]2SS[C@]1(O)C2=O,0.0
N=C1SCC(SS)=C(O)C1=O,5.9 ± 0.8
C=C(SS)C(=O)C(=O)C(N)=S,9.4 ± 0.8
N=C1SCC(SS)C(=O)C1=O,10.9 ± 0.8
N#CC(=O)C(=O)C(CS)SS,15.1 ± 0.8

isomer,energy
N[C@H]1C=NC[C@]1(O)CO,0.0
CN[C@H]1OCC(=O)[C@H]1N,0.1 ± 0.6
N[C@H]1[C@H]2NC[C@]1(O)CO2,0.3 ± 0.6
CO[C@@H]1NCC(=O)[C@H]1N,3.5 ± 0.6
C=N[C@H]1OC[C-](O)[C@H]1[NH3+],80.8 ± 0.6

isomer,energy
C=NCC(C)CC(=O)O,0.0
C[C@H]1CN(C)[C@H]1C(=O)O,11.2 ± 0.6
CC1C=C(O)ON(C)C1,47.4 ± 0.6
CC(C=C=O)CN(C)O,58.0 ± 0.6

isomer,energy
CC1CN(C)C(F)=CN1,0.0
C=CCN(C)C(F)C=N,16.7 ± 0.7
C=CCN(C)/C(F)=C\N,19.5 ± 0.7
C=[N+](C)[C-](F)/C=N\CC,44.5 ± 0.8

isomer,energy
C=CN[SiH2]Cl,0.0
Cl[SiH2]C1CN1,31.7 ± 0.3
ClC1CN[SiH2]1,40.6 ± 0.3
Cl[C-]1C[NH2+][SiH2]1,91.3 ± 0.4